Calculated relative energies of isomers, kcal/mol (gas phase, electronic energies; best shapes found; machine-learned potential, ±0.7 kcal/mol)

| isomer | energy |
|---|---|
| C=CN(N)C(C)S | 0 |
| C/C=[N+](\N)C(C)[S-] | 12 |
| C/C=[N+](/N)C(C)[S-] | 16 |
| C=C[NH+](N)C(C)[S-] | 25 |

| isomer | energy |
|---|---|
| F/C(CC1CC1)=C1\CC=N1 | 0 |
| C=CCCC(F)=C=NC=C | 3 |
| CC1N=C1/C(F)=C/C1CC1 | 6 |
| C=CN=C=C(F)CC1CC1 | 10 |

| isomer | energy |
|---|---|
| CC(C)C1NC(=O)CNS1 | 0 |
| CC(C)C1N=C(O)CNS1 | 7 |
| CNSC(N=C=O)C(C)C | 9 |
| CC(C)/C=N/C(=O)CNS | 20 |
| CC(C)C(=N)SNCC=O | 23 |
| CC(C)C1[NH2+]C([O-])=CNS1 | 43 |

| isomer | energy |
|---|---|
| CCC(P)/C(C)=C\C=O | 0 |
| CC[C@@H]1P[C@]1(C)/C=C\O | 6 |
| CCC(P)C(C)=C=CO | 23 |

| isomer | energy |
|---|---|
| C=[NH+]C1SC(=O)C(CC)=C1[O-] | 0 |
| CCC(=C=O)C(=O)C1NCS1 | 7 |
| CCC(=C=O)[C@@]12O[C@@H]1NCS2 | 15 |
| CCC(=C=O)/C(O)=C1\NCS1 | 23 |
| CCC(=C=O)C(=O)/C=[NH+]/C[S-] | 25 |

| isomer | energy |
|---|---|
| CSC1=CC(C)=CC1 | 0 |
| CSC1=CCC(C)=C1 | 2 |
| CSC1C=CC(C)=C1 | 5 |